Computed reactions, easiest found (electronic energies, gas phase; reactants and products apart; closed-shell steps only; from a machine-learned potential)

From C=CN(C)C.CC(=O)C#N
  C=C(C#N)OC(C)N(C)C   ΔE = -9.7 ± 0.7 kcal/mol, Ea = 22.9 ± 0.7 kcal/mol  (addition)
  CC1=C=NCC(N(C)C)O1   ΔE = 33.4 ± 0.7 kcal/mol, Ea = 49.2 ± 0.7 kcal/mol  ([4+2] cycloaddition)
  CC1=C=NC(N(C)C)CO1   ΔE = 33.7 ± 0.7 kcal/mol, Ea = 54.7 ± 2.1 kcal/mol  ([4+2] cycloaddition)

* * *

From CS.N#CC(F)(F)F
  CSC(=N)C(F)(F)F   ΔE = -20.7 ± 0.6 kcal/mol, Ea = 45.5 ± 0.6 kcal/mol  (addition)
  C/N=C(\S)C(F)(F)F   ΔE = -15.2 ± 0.6 kcal/mol, Ea = 76.2 ± 2.1 kcal/mol

* * *

From CP(C)C.N#COC(F)(F)F
  CP(C)CC(=N)OC(F)(F)F   ΔE = -32.0 ± 0.8 kcal/mol, Ea = 73.9 ± 0.8 kcal/mol  (addition)

* * *

From C/C(CN(CS)C(O)O)=N\N
  C/C(C[NH+](C[S-])C(O)O)=N\N   ΔE = 8.5 ± 0.8 kcal/mol, Ea = 27.1 ± 0.8 kcal/mol  ([1,3] hydrogen shift)
  C/C(CN(C=O)CS)=N\N.O   ΔE = -7.1 ± 0.8 kcal/mol, Ea = 33.4 ± 0.8 kcal/mol  (loss of water)

* * *

From N#Cc1ccc(F)cc1.O=CO
  N=C(OC=O)c1ccc(F)cc1   ΔE = -1.8 ± 0.8 kcal/mol, Ea = 22.8 ± 0.8 kcal/mol  (addition)
  N#CC1=CC=C(F)CC1OC=O   ΔE = 17.5 ± 0.8 kcal/mol, Ea = 53.1 ± 0.8 kcal/mol  (addition)
  N#C[C@@H]1C=CC(F)=C[C@H]1OC=O   ΔE = 23.2 ± 0.8 kcal/mol, Ea = 54.6 ± 0.9 kcal/mol  (addition)
  N#CC1=C[C@@H](OC=O)[C@H](F)C=C1   ΔE = 22.8 ± 0.8 kcal/mol, Ea = 63.8 ± 0.8 kcal/mol  (addition)
  N#C[C@]1(C(=O)O)C=C[C@H](F)C=C1   ΔE = 16.5 ± 0.9 kcal/mol, Ea = 65.2 ± 0.8 kcal/mol  (addition)
  N#CC1(OC=O)C=CC(F)=CC1   ΔE = 26.9 ± 0.8 kcal/mol, Ea = 73.4 ± 0.8 kcal/mol  (addition)

* * *

From C[C@@H](N)[C@H](Br)NO
  Br.C/C(N)=C\NO   ΔE = 23.0 ± 0.5 kcal/mol, Ea = 31.0 ± 0.5 kcal/mol  (loss of hydrogen bromide)
  C[C@@H](N)[C@@H](O)NBr   ΔE = -13.6 ± 0.5 kcal/mol, Ea = 50.4 ± 0.5 kcal/mol
  CC(N)C(=N)Br.O   ΔE = -25.8 ± 0.5 kcal/mol, Ea = 67.1 ± 0.5 kcal/mol  (loss of water)

* * *

From CO/C(=C/F)O/P(=N/[O-])=[NH+]/N
  COC(=O)C(F)O/N=P/NN   ΔE = -28.3 ± 2.1 kcal/mol, Ea = 19.4 ± 2.1 kcal/mol  ([3,3] sigmatropic shift)
  CO/C(=C/F)OP(#[N+]N)N[O-]   ΔE = 10.8 ± 2.1 kcal/mol, Ea = 32.2 ± 2.2 kcal/mol  ([1,3] hydrogen shift)

* * *

From CP(C)C#N.c1c[nH]cn1
  CP(C)C(=N)C1C=NC=N1   ΔE = 14.4 ± 0.7 kcal/mol, Ea = 44.0 ± 0.7 kcal/mol  (addition)
  CP(C)C(=N)n1ccnc1   ΔE = -3.1 ± 0.7 kcal/mol, Ea = 47.4 ± 0.7 kcal/mol  (addition)
  CP(C)C(=N)C1N=CC=N1   ΔE = 14.0 ± 0.7 kcal/mol, Ea = 50.7 ± 0.8 kcal/mol  (addition)
  CP(C)C1N=CC=N1.[C-]#[NH+]   ΔE = 36.8 ± 0.7 kcal/mol, Ea = 64.8 ± 0.7 kcal/mol
  CP(C#N)CC1N=CCN1   ΔE = 4.8 ± 0.7 kcal/mol, Ea = 68.6 ± 0.7 kcal/mol  (addition)
  CP(C)C(=N)c1cnc[nH]1   ΔE = -10.3 ± 0.7 kcal/mol, Ea = 87.9 ± 0.8 kcal/mol  (addition)

* * *

From N#CCCO.Oc1ccccc1
  N=C(CCO)C1C=CC=CC1=O   ΔE = 11.7 ± 0.8 kcal/mol, Ea = 32.5 ± 0.9 kcal/mol  (addition)
  OCCC1=N[C@H]2C=C[C@]1(O)C=C2   ΔE = 24.5 ± 0.9 kcal/mol, Ea = 45.4 ± 0.9 kcal/mol  ([4+2] cycloaddition)
  OCCC1=N[C@@H]2C=C[C@H]1C(O)=C2   ΔE = 25.9 ± 0.8 kcal/mol, Ea = 47.7 ± 0.8 kcal/mol  ([4+2] cycloaddition)
  OCCC1=N[C@@H]2C=C[C@H]1C=C2O   ΔE = 22.7 ± 0.9 kcal/mol, Ea = 50.6 ± 0.8 kcal/mol  ([4+2] cycloaddition)
  O=C1C=CC=CC1/N=C/CCO   ΔE = 19.2 ± 0.8 kcal/mol, Ea = 53.8 ± 0.8 kcal/mol  (addition)
  OCC=C=NC1CC=CC=C1O   ΔE = 38.8 ± 0.8 kcal/mol, Ea = 62.4 ± 0.8 kcal/mol  (addition)
  OCC=C=NC1(O)C=CC=CC1   ΔE = 40.2 ± 0.9 kcal/mol, Ea = 63.1 ± 0.8 kcal/mol  (addition)
  OCC=C=NC1C=C(O)C=CC1   ΔE = 41.5 ± 0.8 kcal/mol, Ea = 63.6 ± 0.8 kcal/mol  (addition)
  OCC=C=NC1C=CC(O)=CC1   ΔE = 40.4 ± 0.8 kcal/mol, Ea = 68.1 ± 0.8 kcal/mol  (addition)
  OCC=C=N[C@@H]1C=CC=C[C@H]1O   ΔE = 44.2 ± 0.8 kcal/mol, Ea = 74.1 ± 0.8 kcal/mol  (addition)

* * *

From C/C=C1\OB1O.S=CCCOCl
  C=CC1(SCCCOCl)OB1O   ΔE = -27.4 ± 0.8 kcal/mol, Ea = 21.5 ± 0.8 kcal/mol  (addition)
  C=C[C@@]1([C@@H](S)CCOCl)OB1O   ΔE = -28.8 ± 0.9 kcal/mol, Ea = 22.0 ± 0.8 kcal/mol  (addition)
  C=C[C@@]1([C@H](S)CCOCl)OB1O   ΔE = -29.9 ± 0.8 kcal/mol, Ea = 22.8 ± 0.8 kcal/mol  (addition)
  C/C=C(/OCCC=S)OB(O)Cl   ΔE = -110.8 ± 0.8 kcal/mol, Ea = 24.5 ± 0.9 kcal/mol
  C[C@@H](S/C=C\COCl)[C@H]1OB1O   ΔE = -24.6 ± 0.8 kcal/mol, Ea = 26.3 ± 0.9 kcal/mol  (addition)

* * *

From C#N.[SiH4]
  C=N[SiH3]   ΔE = -19.9 ± 0.2 kcal/mol, Ea = 53.7 ± 0.3 kcal/mol  (addition)
  N#C[SiH3].[H][H]   ΔE = -4.5 ± 0.2 kcal/mol, Ea = 64.9 ± 0.2 kcal/mol
  N=C[SiH3]   ΔE = -8.7 ± 0.2 kcal/mol, Ea = 67.7 ± 0.4 kcal/mol  (addition)

* * *

From C#N.CN=[N+]=[N-]
  Cn1cnnn1   ΔE = -29.6 ± 0.4 kcal/mol, Ea = 23.9 ± 0.4 kcal/mol  ([3+2] cycloaddition)
  Cn1ncnn1   ΔE = -33.4 ± 0.4 kcal/mol, Ea = 28.4 ± 0.5 kcal/mol  ([3+2] cycloaddition)